Calculated reaction energies (electronic energies, gas phase; reactants and products apart; from a machine-learned potential, ±0.02 eV)

product, reaction energy (eV)

Reactions of C[Si](C)(C)CC(O)O
C[Si](C)(C)CC=O.O	0.35
C=CO.C[Si](C)(C)O	-0.21
C[Si](C)(C)/C=C\O.O	0.73
C[Si](C)(C)C.O=CO	0.00
C[Si](C)(C)CC(=O)O.[H][H]	0.24
C[Si](C)(C)C(O)CO	0.57

Reactions of F[C@]12CC[C@H]1SC2
C=C(F)CCC=S	-0.05
FC1(CS)C=CC1	0.27
C1=C2CCC2S1.F	1.59

Reactions of C=NC(=S)SN.C[C@H]1P[C@]1(O)P
C/N=C(/SN)SP1[C@H](C)[C@@]1(O)P	-1.35
C/N=C(/SN)SC[C@H]1P[C@]1(O)P	-0.74